Calculated start, saddle point and product (gas phase, no zero-point energy; ±9 kJ/mol)

C=C(S)/N=C(\C=S)C(=O)N=O → O=NC(=O)[C@@]12N=C(S)C[C@@H]1S2

Start (Å)
C -0.264 -2.116 1.271
C 0.004 -0.839 1.567
S -0.397 -0.131 3.128
N 0.692 0.027 0.704
C 0.199 0.306 -0.445
C -1.111 -0.097 -0.966
S -1.457 0.072 -2.539
C 1.041 1.178 -1.343
O 2.189 1.007 -1.599
N 0.288 2.457 -1.798
O 0.918 3.034 -2.636
H -0.016 -2.514 0.299
H -0.672 -2.779 2.018
H 0.444 0.902 3.002
H -1.823 -0.503 -0.255

Saddle point (Å), 74 kJ/mol above the start
C -0.577 -1.674 0.734
C 0.169 -0.812 1.553
S -0.058 -0.694 3.255
N 0.978 0.076 0.902
C 0.385 0.380 -0.217
C -0.965 -0.155 -0.519
S -1.166 -0.574 -2.133
C 1.076 1.192 -1.264
O 2.257 1.315 -1.385
N 0.082 2.065 -2.019
O 0.557 2.514 -3.026
H -0.042 -2.176 -0.058
H -1.418 -2.216 1.151
H 0.544 0.495 3.380
H -1.790 0.265 0.056

Product (Å), -130 kJ/mol from the start
C -1.022 -1.106 0.850
C 0.373 -0.867 1.390
S 0.866 -1.634 2.869
N 1.135 -0.105 0.696
C 0.396 0.275 -0.468
C -0.965 -0.354 -0.464
S 0.126 -1.022 -1.737
C 0.661 1.594 -1.083
O 1.515 2.370 -0.788
N -0.383 1.924 -2.159
O 0.062 2.693 -2.966
H -1.239 -2.168 0.741
H -1.767 -0.671 1.519
H 2.100 -1.118 2.843
H -1.825 0.187 -0.829

Bond lengths, start to saddle to product (Å; atoms in order): C1-C6 3.13, 2.01, 1.51; C5-S7 2.68, 2.64, 1.83